Computed reactions and their energies (electronic energies, gas phase; products apart; closed-shell steps only; machine-learned potential, ±0.8 kcal/mol)

From CC(C)(C)CNC(=O)CCC(=O)O
→ CCC(=O)NCC(C)(C)C.O=C=O: reaction energy -2 kcal/mol
→ CC(C)(C)CNC(=O)CCO.[C-]#[O+]: reaction energy 28 kcal/mol
From COP(=O)(CC(=O)NCS)OC
→ COP(=O)(CC(=O)[NH2+]C[S-])OC: reaction energy 36 kcal/mol
→ COP(O)(=CC(=O)NCS)OC: reaction energy 33 kcal/mol
→ C=P(O)(OC)OC.O=C=NCS: reaction energy 63 kcal/mol
From O=C(Cc1ccco1)NCS
→ C=S.NC(=O)Cc1ccco1: reaction energy 23 kcal/mol
→ OC1(Cc2ccco2)NCS1: reaction energy 24 kcal/mol
→ C=NC(=O)Cc1ccco1.S: reaction energy 31 kcal/mol
→ O/C(=C/c1ccco1)NCS: reaction energy 20 kcal/mol
→ Cc1ccco1.O=C=NCS: reaction energy 20 kcal/mol
From CC(=O)OCNC(=O)COC(F)(F)F
→ C=NC(=O)COC(F)(F)F.CC(=O)O: reaction energy 30 kcal/mol
→ C=C=O.O=C(COC(F)(F)F)NCO: reaction energy 43 kcal/mol
→ CC(=O)OCN=C=O.COC(F)(F)F: reaction energy 20 kcal/mol
From NCCNC(=O)CO[N+](=O)[O-]
→ NCCNC(=O)C=O.O=NO: reaction energy -18 kcal/mol
→ NCCN(C(=O)CO)[N+](=O)[O-]: reaction energy -4 kcal/mol
→ NCC[NH+]([O-])C(=O)CON=O: reaction energy 42 kcal/mol
→ NCC/[NH+]=C(/CON=O)O[O-]: reaction energy 72 kcal/mol
From N#Cc1ccc(CC(=O)NCC(N)=O)cc1
→ N#Cc1ccc(CC(=O)NCC(=N)O)cc1: reaction energy 15 kcal/mol
From CCNC(=O)CP(=O)(O)O
→ CC/N=C(\O)CP(=O)(O)O: reaction energy 15 kcal/mol
→ CCN1C(=O)CP1(O)(O)O: reaction energy 29 kcal/mol
→ CC/N=C(/O)CP(=O)(O)O: reaction energy 18 kcal/mol
→ CCN/C(O)=C/P(=O)(O)O: reaction energy 15 kcal/mol
→ CCN/C(O)=C\P(=O)(O)O: reaction energy 22 kcal/mol
→ C=P(O)(O)O.CCN=C=O: reaction energy 63 kcal/mol
→ CCN/C(O)=C/P(=O)=O.O: reaction energy 48 kcal/mol
→ CC1NC(=O)CP1(O)(O)O: reaction energy 35 kcal/mol
From CS(=O)(=O)OCC(=O)NCF
→ CS(=O)(=O)OC/C(O)=N\CF: reaction energy 16 kcal/mol
→ CS1(=O)(O)OCC(=O)N1CF: reaction energy 45 kcal/mol
→ C=NC(=O)COS(C)(=O)=O.F: reaction energy 23 kcal/mol
→ CS(=O)(=O)O/C=C(/O)NCF: reaction energy 23 kcal/mol
→ CS(=O)(=O)OC/C(O)=N/CF: reaction energy 13 kcal/mol
→ C=S(=O)(O)OCC(=O)NCF: reaction energy 48 kcal/mol
→ CS(=O)(=O)N(CF)C(=O)CO: reaction energy 8 kcal/mol